Computed reactions, easiest found (gas phase, electronic energies; reactants and products apart; closed-shell steps only)

reaction, barrier, reaction energy (kcal/mol)
CNO[C@H](S)[C@H](C)C(C)=N -> CC(=N)C(C)C=S.CNO | 42.0 ± 0.7 | 18.1 ± 0.7
CNO[C@H](S)[C@H](C)C(C)=N -> C=N.CC(=N)[C@@H](C)[C@H](O)S | 56.3 ± 0.7 | -18.0 ± 0.7
CNO[C@H](S)[C@H](C)C(C)=N -> CNOC(S)/C(C)=C(/C)N | 69.6 ± 0.7 | 3.8 ± 0.7
CNO[C@H](S)[C@H](C)C(C)=N -> C.CNO[C@H](S)[C@H](C)C#N | 103.5 ± 0.7 | 4.6 ± 0.7
CC1(C)C[SiH2][SiH2]S1 -> CC(C)=C[SiH2][SiH2]S | 61.2 ± 0.5 | 14.0 ± 0.5
CC1(C)C[SiH2][SiH2]S1 -> CC1(C)C[SiH-][SiH2][SH+]1 | 61.7 ± 0.5 | 57.6 ± 0.5
CC(CBr)NS.[O-]C12C#S1=[N+]2Br -> C[C@H](CBr)N(S)[C@H]1SN(Br)C1=O | 9.3 ± 2.2 | -68.4 ± 0.8